[1,5] hydrogen shift, calculated (electronic energies, gas phase; closed-shell steps only; machine-learned potential)

(barrier, reaction energy; kcal/mol)
CC1=[BH-]CC[S+]=C1 | CC1=C[SH+]CC=[BH-]1 | 53.0 ± 0.5 | 50.5 ± 0.5
CC#CC=C=COCC | CC=C=CC#COCC | 68.2 ± 0.4 | 9.4 ± 0.4
C=C(C)C(=C/N)/C(CC)=N/C | C=C(C)/C(C=N)=C(\CC)NC | 7.7 ± 0.8 | 0.1 ± 0.8
C#CC1=NC(OS)=NC(N)C1 | C#CC1CC(N)=NC(OS)=N1 | 39.9 ± 0.8 | -12.1 ± 0.8
CC=C=NC(NO)SC | C/C=C\[N-]C([NH+]=O)SC | 36.3 ± 0.6 | 19.9 ± 2.1
C/C=C(/CC)C(N)(O)C(=O)S | C=C[C-](CC)C([NH3+])(O)C(=O)S | 55.7 ± 0.8 | 55.4 ± 0.8
C/C=C(/CCC)C1=NCCN1 | C=CC(CCC)=C1NCCN1 | 33.4 ± 0.8 | 7.9 ± 0.8
CC#CC(=O)C(F)S | C=C=C=C(O)C(F)S | 62.3 ± 0.6 | 17.8 ± 0.6
C=C1CCC(NO)=C1C | CC1=C(C)C(NO)=CC1 | 77.0 ± 0.7 | -0.3 ± 0.6
COCC1=CN=CC1C | COCC1=C(C)CN=C1 | 25.3 ± 0.6 | -4.2 ± 0.6
S=C=C1C=CCNC1 | S=CC1=CC=CNC1 | 74.7 ± 0.6 | -15.7 ± 0.6
C/C=C1\NCN=C1Br | CCc1[nH]cnc1Br | 73.1 ± 0.6 | -20.0 ± 0.6
C#COc1c[nH]c(N)c1 | C#COC1=CC(N)=NC1 | 44.9 ± 0.6 | 0.8 ± 0.6
CC1(C)SNN=CC1=C=O | CC1(C)SN=NC=C1C=O | 63.8 ± 0.7 | 1.3 ± 0.7